Easiest reactions found, calculated (gas phase, electronic energies; products apart; from a machine-learned potential)

**C=CC(S/C=C/OC(F)(F)F)c1ccc(C(F)(F)F)cc1**
  C=C/C=C1\C=CC(C(F)(F)F)=C[C@H]1[C@H](C=S)OC(F)(F)F   Ea = 1.93 ± 0.06 eV, reaction energy 0.99 ± 0.06 eV  ([3,3] sigmatropic shift)

**C=CSC(C=C)c1ccncc1**
  S=CCC/C=C/c1ccncc1   Ea = 0.92 ± 0.04 eV, reaction energy -0.26 ± 0.04 eV  ([3,3] sigmatropic shift)
  C=C/C=C1\C=CN=CC1CC=S   Ea = 1.66 ± 0.04 eV, reaction energy 0.95 ± 0.04 eV  ([3,3] sigmatropic shift)
  C/C=C/c1ccncc1.C=C=S   Ea = 1.82 ± 0.04 eV, reaction energy 0.72 ± 0.04 eV
  C=C[C@H]1S[C@@H]2C[C@H]3C=N[C@@H]2C=C13   Ea = 2.52 ± 0.04 eV, reaction energy 1.96 ± 0.04 eV
  C=CSC1(c2ccncc2)CC1   Ea = 2.83 ± 0.04 eV, reaction energy 0.14 ± 0.04 eV

**C=CC(S/C=C\CCl)c1ccc(C)cc1**
  Cc1ccc(/C=C/CC(C=S)CCl)cc1   Ea = 0.93 ± 0.05 eV, reaction energy -0.23 ± 0.05 eV  ([3,3] sigmatropic shift)
  C/C=C/c1ccc(C)cc1.S=C=CCCl   Ea = 1.76 ± 0.05 eV, reaction energy 0.84 ± 0.05 eV
  C=C=Cc1ccc(C)cc1.S=CCCCl   Ea = 2.35 ± 0.05 eV, reaction energy 1.33 ± 0.05 eV
  C=C[C@H]1S[C@H](/C=C/Cl)[C@@H]2C=C(C)C=C[C@H]21   Ea = 2.79 ± 0.05 eV, reaction energy 0.72 ± 0.05 eV

**C=CC(F)S/C=C\CC#N**
  N#CCC(C=S)C/C=C/F   Ea = 1.49 ± 0.03 eV, reaction energy -0.09 ± 0.03 eV  ([3,3] sigmatropic shift)

**C=CCS/C=C\OC**
  C=CCC(C=S)OC   Ea = 1.19 ± 0.03 eV, reaction energy 0.00 ± 0.02 eV  ([3,3] sigmatropic shift)
  C=CC.COC=C=S   Ea = 2.16 ± 0.02 eV, reaction energy 1.27 ± 0.02 eV  (loss of propene)

**C=CC(S/C=C/S(C)(=O)=O)c1ccccc1**
  C=C/C=C1/C=CC=C[C@H]1[C@@H](C=S)S(C)(=O)=O   Ea = 1.59 ± 0.05 eV, reaction energy 1.06 ± 0.05 eV  ([3,3] sigmatropic shift)